Loss of water, calculated barrier and reaction energy (gas phase, no zero-point energy; products apart; closed-shell steps only)

(barrier, reaction energy; kcal/mol)
- CC1=C(F)NOC1(N)O → Cc1c(F)[nH]oc1=N.O: 44.0 ± 0.7, 4.3 ± 0.6
- O[C@H]1OB[C@@H](Br)P1 → Br[BH-]1C=PC=[O+]1.O: 50.0 ± 0.5, 14.8 ± 0.5
- C=C(C#N)C(=O)NCSO → C=C(C#N)C(=O)NC=S.O: 54.5 ± 0.7, 0.9 ± 0.7
- CN[C@H](O)[C@](C)(Cl)NC → C/N=C\C(C)(Cl)NC.O: 68.0 ± 0.6, 21.8 ± 0.6
- C=C(CC)CC(C)O → C=C(/C=C/C)CC.O: 70.5 ± 0.3, 11.2 ± 0.3
- CCC1=NC1O → C/C=C1C=N/1.O: 70.8 ± 0.4, 30.6 ± 0.4
- C#C[C@]1(O)CO[C@@H]1Cl → C#CC1=C(Cl)OC1.O: 81.2 ± 0.6, 13.1 ± 0.6
- C=CC(O)(CC)C(=C)O → C=C=C(CC)C(=C)O.O: 82.0 ± 0.4, 20.2 ± 0.4
- CC[C@](C)(S)C[C@](O)(F)C#N → CCC(C)(S)/C=C(\F)C#N.O: 83.5 ± 0.8, 20.5 ± 0.8
- CC(CO)(CO)C(O)Br → C[C@]1([C@H](O)Br)C[C@H]1O.O: 101.4 ± 0.6, 19.1 ± 0.6